Calculated start, saddle point and product (electronic energies, gas phase; machine-learned potential, ±3 kJ/mol)

CC(C)OC#CF → C=CC.O=C=CF (loss of propene)

14
reactant, positions in Å
C 0.270 1.264 0.663
C -0.063 0.573 -0.640
C 1.018 -0.374 -1.107
O -1.337 -0.129 -0.533
C -1.376 -1.068 0.379
C -1.477 -1.928 1.201
F -1.593 -2.872 2.072
H 1.157 1.883 0.534
H 0.476 0.531 1.442
H -0.553 1.897 0.987
H -0.280 1.309 -1.411
H 1.198 -1.145 -0.359
H 1.945 0.176 -1.264
H 0.731 -0.851 -2.043

14
transition state, 133 kJ/mol above the reactant
C 0.377 1.685 0.311
C 0.065 0.622 -0.686
C 0.832 -0.559 -0.758
O -1.717 0.067 0.158
C -1.556 -1.032 0.654
C -0.935 -2.152 0.662
F -0.675 -3.134 1.499
H 1.207 2.290 -0.063
H 0.688 1.240 1.255
H -0.476 2.333 0.484
H -0.525 0.906 -1.546
H 0.164 -1.421 -0.129
H 1.753 -0.556 -0.185
H 0.914 -1.022 -1.736

14
product, -78 kJ/mol relative to the reactant
C 0.678 1.711 0.181
C 0.535 0.731 -0.938
C 1.244 -0.392 -1.055
O -2.390 0.122 0.500
C -1.828 -0.881 0.689
C -1.185 -2.014 0.900
F -1.747 -2.957 1.688
H 0.978 2.688 -0.197
H 1.424 1.377 0.901
H -0.270 1.848 0.701
H -0.197 0.969 -1.703
H -0.225 -2.218 0.464
H 1.989 -0.660 -0.316
H 1.110 -1.059 -1.894

Changing bonds at start, saddle and product (Å; atoms numbered as listed): C2–O4 1.46, 2.05, 3.32; C3–H12 1.09, 1.26, 2.79; C6–H12 3.19, 1.54, 1.07


CCC(CC)C(=S)C(C)=N → C=C.CC/C=C(\S)C(C)=N (loss of ethylene)

25
reactant, positions in Å
C 1.430 -0.164 2.496
C 0.446 0.754 1.784
C -0.305 0.048 0.661
C -1.533 0.858 0.182
C -1.231 2.271 -0.296
C 0.546 -0.301 -0.533
S 1.848 0.560 -1.002
C 0.109 -1.489 -1.341
C 0.789 -1.766 -2.650
N -0.830 -2.209 -0.850
H 2.191 -0.533 1.810
H 0.915 -1.026 2.923
H 1.939 0.358 3.305
H -0.296 1.117 2.499
H 0.969 1.627 1.395
H -0.700 -0.897 1.038
H -2.227 0.902 1.026
H -2.039 0.295 -0.604
H -0.523 2.276 -1.123
H -2.146 2.753 -0.638
H -0.813 2.883 0.502
H 1.857 -1.913 -2.507
H 0.680 -0.917 -3.325
H 0.358 -2.652 -3.112
H -1.038 -2.986 -1.475

25
transition state, 200 kJ/mol above the reactant
C 1.709 -0.232 2.555
C 0.528 0.522 1.945
C -0.095 -0.282 0.841
C -1.734 1.179 0.213
C -1.200 2.237 -0.517
C 0.399 -0.364 -0.437
S 1.370 0.898 -1.058
C -0.172 -1.380 -1.370
C 0.620 -1.715 -2.601
N -1.304 -1.899 -1.075
H 2.488 -0.382 1.810
H 1.398 -1.211 2.922
H 2.133 0.323 3.391
H -0.218 0.711 2.718
H 0.867 1.485 1.567
H -0.775 -1.074 1.137
H -1.871 1.275 1.279
H -2.270 0.378 -0.276
H 0.092 1.833 -0.807
H -1.491 2.337 -1.555
H -0.992 3.166 -0.002
H 1.649 -1.962 -2.343
H 0.663 -0.851 -3.262
H 0.166 -2.552 -3.128
H -1.567 -2.586 -1.779

25
product, 108 kJ/mol relative to the reactant
C 2.159 -1.118 2.877
C 0.970 -0.253 2.457
C 0.302 -0.790 1.234
C -2.037 2.017 -0.398
C -2.242 2.515 -1.615
C 0.423 -0.325 -0.019
S 1.538 0.998 -0.400
C -0.296 -1.000 -1.137
C 0.399 -1.088 -2.468
N -1.459 -1.471 -0.893
H 2.916 -1.135 2.093
H 1.847 -2.145 3.061
H 2.617 -0.734 3.786
H 0.238 -0.233 3.267
H 1.298 0.771 2.282
H -0.321 -1.670 1.350
H -1.637 2.631 0.399
H -2.250 0.982 -0.167
H 0.682 1.705 -1.149
H -2.643 1.904 -2.411
H -2.023 3.548 -1.850
H 1.426 -1.431 -2.347
H 0.447 -0.107 -2.938
H -0.139 -1.767 -3.127
H -1.819 -1.949 -1.718

Bond lengths, start to saddle to product (Å; atoms in order): C3–C4 1.55, 2.28, 4.00; C5–H19 1.09, 1.38, 3.07; S7–H19 2.93, 1.60, 1.34